Isomers by computed energy, kcal/mol (electronic energies, gas phase; best shapes found; machine-learned potential, ±0.6 kcal/mol)

CS/C=C(/[SiH3])C(=O)O  0.0
CS(=O)CC([SiH3])=C=O  32.6
[CH2-][S+]1CC([SiH3])C(=O)O1  35.8
[CH2-][S+]1CC([SiH3])=C(O)O1  49.2
C[S+](O)/C=C(/[SiH3])[C-]=O  61.2
[CH2-][S+](O)CC([SiH3])=C=O  61.8